Computed activation energies (gas phase, no zero-point energy; relative to separate molecules; from a machine-learned potential, ±0.7 kcal/mol)

Reactions of CBC.CC(=O)OC1=CC1
- CB(C)[C@H]1C[C@@H]1OC(C)=O: Ea = -3 kcal/mol
- C=C/C(=[O+]/C(C)=O)[BH-](C)C: Ea = 19 kcal/mol